Easiest reactions found, calculated (gas phase, no zero-point energy; relative to separate molecules; products apart, ions in contact; from a machine-learned potential, ±0.6 kcal/mol)

C=C(N)C(S)(CN)OC

| product | barrier (kcal/mol) | reaction energy (kcal/mol) | kind |
|---|---|---|---|
| CO[C@@]1(CN)S[C@]1(C)N | 28.1 | -8.2 |  |
| C=C(N)C(=S)CN.CO | 34.7 | +8.7 | loss of methanol |
| C=N.CO/C(S)=C(/C)N | 47.5 | +19.0 |  |
| C=C(N)/C(=C/N)OC.S | 47.8 | +11.7 | loss of hydrogen sulfide |
| COC(S)(CN)C(C)=N | 66.3 | -6.0 | [1,3] hydrogen shift |
| C=C(N)C(=S)OC.CN | 72.4 | +5.1 | loss of methylamine |

COC(C)(N)C(C)(C)OCN

| product | barrier (kcal/mol) | reaction energy (kcal/mol) | kind |
|---|---|---|---|
| C=N.COC(C)(N)C(C)(C)O | 52.3 | +12.9 |  |
| CC(=N)C(C)(C)OCN.CO | 57.3 | +13.7 | loss of methanol |
| CC(=O)C(C)(C)OCN.CN | 76.8 | +5.8 | loss of methylamine |

CC1=NCC=C1Br

| product | barrier (kcal/mol) | reaction energy (kcal/mol) | kind |
|---|---|---|---|
| CC1=C(Br)CC=N1 | 31.2 | +2.8 | [1,5] hydrogen shift |
| Cc1[nH]ccc1Br | 36.6 | -11.0 | [1,5] hydrogen shift |
| C=C=NC/C=C/Br | 100.1 | +37.2 |  |

CCC(CC)(CC)/N=C(\C)O

| product | barrier (kcal/mol) | reaction energy (kcal/mol) | kind |
|---|---|---|---|
| CCC(CC)(CC)NC(C)=O | 33.1 | -15.4 | [1,3] hydrogen shift |

CN(N)/C(=C\Cl)P(N)O

| product | barrier (kcal/mol) | reaction energy (kcal/mol) | kind |
|---|---|---|---|
| CN(N)/C(=C\Cl)P([NH3+])[O-] | 34.8 | +10.7 | [1,3] hydrogen shift |
| CN(N)C(CCl)=P(=N)O | 45.2 | +23.1 | [1,4] hydrogen shift |
| CN1NC1(CCl)P(N)O | 74.0 | +4.6 |  |

OC(O)C(P)=S.OC(O)C1=NC1

| product | barrier (kcal/mol) | reaction energy (kcal/mol) | kind |
|---|---|---|---|
| OC(O)C(=P)SC1(C(O)O)CN1 | 7.8 | -31.4 | addition |
| OC(O)C1=CN1SC(P)C(O)O | 31.8 | +19.6 | addition |
| C/N=C(\OC(O)C(P)=S)C(O)O | 60.8 | -39.8 |  |

FCC1=NO[C@@]2(Cl)O[C@@H]12

| product | barrier (kcal/mol) | reaction energy (kcal/mol) | kind |
|---|---|---|---|
| O=N/C(=C\C(=O)Cl)CF | 24.3 | -1.6 |  |
| N#CCF.O=CC(=O)Cl | 31.8 | -37.5 |  |
| FCC1=NOC(Cl)=[O+][CH-]1 | 35.8 | +32.0 | ring opening |
| F/C=C1/NO[C@@]2(Cl)O[C@@H]12 | 76.7 | +13.5 | [1,3] hydrogen shift |

N=C([O-])CC(F)(F)F

| product | barrier (kcal/mol) | reaction energy (kcal/mol) | kind |
|---|---|---|---|
| CC(F)(F)F.N#C[O-] | 34.5 | -11.0 |  |
| [NH-]/C(O)=C/C(F)(F)F | 45.0 | +17.8 | [1,3] hydrogen shift |
| N/C([O-])=C\C(F)(F)F | 45.7 | +3.6 | [1,3] hydrogen shift |
| N/C([O-])=C/C(F)(F)F | 45.7 | +5.3 | [1,3] hydrogen shift |
| F.N=C([O-])C=C(F)F | 67.3 | +2.8 | loss of hydrogen fluoride |
| [O-]/C=N\CC(F)(F)F | 86.6 | +5.0 |  |

[CH2-][S+](C)C.c1ccccc1

| product | barrier (kcal/mol) | reaction energy (kcal/mol) | kind |
|---|---|---|---|
| C[S+](C)CC1C=C[CH-]C=C1 | 31.2 | +23.1 | addition |

O=C(F)C1=CC1Cl

| product | barrier (kcal/mol) | reaction energy (kcal/mol) | kind |
|---|---|---|---|
| O=C(F)C1(Cl)C=C1 | 38.0 | -1.0 | [1,3] shift of a group |
| F.O=C=C1C=C1Cl | 76.4 | +49.8 | loss of hydrogen fluoride |

C[C@@H](C1=CN1)[C@H](/C=C\O)N=O

| product | barrier (kcal/mol) | reaction energy (kcal/mol) | kind |
|---|---|---|---|
| C[C@H]1C2=N[C@H]2ON[C@H]1/C=C\O | 22.9 | -37.8 |  |

O=CC(O)CF.O=CNCF

| product | barrier (kcal/mol) | reaction energy (kcal/mol) | kind |
|---|---|---|---|
| O=C[C@@H](CF)O[C@@H](O)NCF | 36.3 | +1.8 | addition |
| O[C@@H](CF)[C@@H](O)O/C=N\CF | 46.0 | +4.8 | addition |